Computed reactions, easiest found (gas phase, no zero-point energy; relative to separate molecules; products apart, ions in contact; closed-shell steps only)

From CP(C)CCl.[CH2-][S+](C)C

| product | reaction energy (kcal/mol) | barrier (kcal/mol) |
|---|---|---|
| CP(C)CC[S+](C)C.[Cl-] | -42.2 ± 0.6 | 23.1 ± 0.6 |

From CC(CCl)OC(=S)S

| product | reaction energy (kcal/mol) | barrier (kcal/mol) |
|---|---|---|
| CC(O)CCl.S=C=S | -4.2 ± 0.6 | 38.4 ± 0.6 |
| C=CCCl.O=C(S)S | 15.2 ± 0.6 | 41.9 ± 0.6 |
| C/C=C\Cl.O=C(S)S | 12.9 ± 0.6 | 43.0 ± 0.6 |
| C/C=C\Cl.OC(=S)S | 16.6 ± 0.6 | 61.0 ± 0.6 |

From [BH3-][O+](C)C[SiH3]

| product | reaction energy (kcal/mol) | barrier (kcal/mol) |
|---|---|---|
| BOC.C[SiH3] | -38.4 ± 0.4 | 58.9 ± 0.5 |
| [BH3-][O+](C)[SiH2]C | -44.0 ± 0.4 | 61.3 ± 0.3 |
| BOC[SiH3].C | -35.7 ± 0.4 | 64.7 ± 0.4 |
| C.[BH3-][O+]1C[SiH2]1 | -0.3 ± 0.3 | 75.7 ± 0.4 |

From CSC1=NC(C)(SC)C=CC1

| product | reaction energy (kcal/mol) | barrier (kcal/mol) |
|---|---|---|
| CS.CSc1cccc(C)n1 | -4.7 ± 0.8 | 32.6 ± 0.8 |
| C=S.CSC1CC=CC(C)=N1 | 33.9 ± 0.8 | 46.3 ± 0.8 |
| CSC1=NC(C)=CC(SC)C1 | -2.4 ± 0.8 | 51.6 ± 2.2 |
| C.CSc1cccc(SC)n1 | -8.4 ± 0.8 | 67.5 ± 0.8 |

From C#C/N=C(/C)C(N)=O

| product | reaction energy (kcal/mol) | barrier (kcal/mol) |
|---|---|---|
| C=C1N=C(C)C(=O)N1 | -41.8 ± 0.6 | 45.0 ± 0.6 |
| CC1=C([O-])[NH2+]C=C=N1 | 48.8 ± 0.6 | 60.6 ± 0.6 |

From C=C=O.PC1=NCC=C1

| product | reaction energy (kcal/mol) | barrier (kcal/mol) |
|---|---|---|
| CC(=O)C1(P)C=CC=N1 | -30.3 ± 0.6 | 27.5 ± 0.6 |
| CC(=O)C1C=CN=C1P | -25.9 ± 0.6 | 27.6 ± 0.6 |
| C=C1OC2C=C(P)N1C2 | 4.6 ± 0.6 | 29.3 ± 0.6 |
| C=C(O)C1(P)C=CC=N1 | -18.4 ± 0.6 | 37.6 ± 0.7 |
| O=CCC1(P)C=CC=N1 | -22.0 ± 0.6 | 46.1 ± 0.6 |

From CN1O/C1=N/N.O=S1NC=NO1

| product | reaction energy (kcal/mol) | barrier (kcal/mol) |
|---|---|---|
| CN1OC1(N=N)C1NOS(=O)N1 | -6.7 ± 0.8 | 36.1 ± 0.8 |
| CN1OC12O[S+]1NC([N-]O1)N2N | 35.0 ± 0.8 | 38.8 ± 0.8 |

From CC1OCP1.NC(=S)C#CF

| product | reaction energy (kcal/mol) | barrier (kcal/mol) |
|---|---|---|
| CC1OCP1SC(N)=C=CF | -39.1 ± 0.8 | 18.5 ± 0.8 |